Calculated relative energies of isomers, eV (gas phase, electronic energies; best shapes found; machine-learned potential)

COC1CCNS1  0.00
C=NSC(C)OC  0.54 ± 0.02
C=CC(OC)SN  0.63 ± 0.02
C/[O+]=C\CCN[S-]  2.22 ± 0.09

---

CC1(O)CSC=C1CF  0.00
CC(C)(O)/C(C=S)=C/F  0.74 ± 0.03
CC1(C)OSC/C1=C\F  0.91 ± 0.03
C[C@]1(O)C[C@@]1(C=S)CF  1.10 ± 0.03
CC1(C)OC(S)/C1=C\F  1.32 ± 0.03
CC1(C)OC1(C=S)CF  1.32 ± 0.03

---

C=C([BH2-]C=[NH2+])C(N)=O  0.00
C=C([BH2-]C=[NH2+])C(=N)O  0.89 ± 0.02
C=C([BH2-]C=N)C(=[NH2+])O  1.35 ± 0.03

---

[O-]N=C=C=C1CCC=[NH+]1  0.00
O=NC#C[C@]12CC[C@H]1N2  0.77 ± 0.03
CCC1(C#CN=O)C=N1  0.82 ± 0.03